Calculated reactions, lowest barriers found (electronic energies, gas phase; reactants and products apart; closed-shell steps only)

Reactions of CCPC1NCN1
* CC/P=C/NCN, barrier 44.4 ± 0.5 kcal/mol; ΔE -19.7 ± 0.5 kcal/mol
* C=N.CCPC=N, barrier 50.0 ± 2.1 kcal/mol; ΔE 4.2 ± 0.5 kcal/mol
* CCP/C=N/CN, barrier 66.4 ± 0.5 kcal/mol; ΔE -18.3 ± 0.5 kcal/mol

---

Reactions of C/C(=C(\N)CS)C1CC1
* CC/C=C(C)\C(N)=C/S, barrier 55.2 ± 2.1 kcal/mol; ΔE -8.1 ± 0.6 kcal/mol
* CC1=CCCC1(N)CS, barrier 58.8 ± 2.1 kcal/mol; ΔE -21.3 ± 0.6 kcal/mol
* C[C@]1(C2CC2)SC[C@H]1N, barrier 63.5 ± 2.1 kcal/mol; ΔE -1.4 ± 0.6 kcal/mol
* C=C(N)C(=C)C1CC1.S, barrier 64.8 ± 0.8 kcal/mol; ΔE 18.7 ± 0.6 kcal/mol
* CC(C(=N)CS)C1CC1, barrier 67.8 ± 0.6 kcal/mol; ΔE -2.4 ± 0.6 kcal/mol
* C/C(=C(\[NH3+])[CH-]S)C1CC1, barrier 68.5 ± 0.6 kcal/mol; ΔE 53.3 ± 0.6 kcal/mol

---

Reactions of C#CC(C)C(=O)CS
* C=C1SCC(=O)C1C, barrier 52.2 ± 2.1 kcal/mol; ΔE -33.7 ± 0.6 kcal/mol
* CC=C=CC(=O)CS, barrier 59.2 ± 0.6 kcal/mol; ΔE -5.3 ± 0.6 kcal/mol
* CC1=C=COC1CS, barrier 64.3 ± 0.6 kcal/mol; ΔE 37.2 ± 0.6 kcal/mol
* C=C=CC.O=C=CS, barrier 67.3 ± 0.6 kcal/mol; ΔE 27.2 ± 0.6 kcal/mol
* C#CCC.O=C1CS1, barrier 68.7 ± 0.6 kcal/mol; ΔE 26.5 ± 0.6 kcal/mol
* C#C/C(C)=C(/O)CS, barrier 69.1 ± 0.6 kcal/mol; ΔE 3.2 ± 0.6 kcal/mol
* C#CC(C)C=O.C=S, barrier 76.4 ± 2.1 kcal/mol; ΔE 32.7 ± 0.6 kcal/mol

---

Reactions of O=C(F)C#C/N=C1\CN1
* N=C1CC(C(=O)F)=C=N1, barrier 35.9 ± 0.6 kcal/mol; ΔE -4.0 ± 2.1 kcal/mol
* O=C=C=C(F)/N=C1\CN1, barrier 43.5 ± 0.6 kcal/mol; ΔE 3.8 ± 0.6 kcal/mol
* CN=C=NC#CC(=O)F, barrier 45.8 ± 0.6 kcal/mol; ΔE -22.1 ± 0.6 kcal/mol
* FC1=C=C=NC2(CN2)O1, barrier 51.7 ± 0.7 kcal/mol; ΔE 41.4 ± 0.6 kcal/mol
* O=C(F)C=C=NC1=CN1, barrier 67.6 ± 0.6 kcal/mol; ΔE 20.3 ± 0.6 kcal/mol
* O=C(F)C#CNC1=NC1, barrier 69.2 ± 0.6 kcal/mol; ΔE -0.5 ± 0.6 kcal/mol
* C=N/C=N/C#CC(=O)F, barrier 71.8 ± 2.1 kcal/mol; ΔE -17.2 ± 0.6 kcal/mol

---

Reactions of C=C=C=NO.O=C(F)C(=O)F
* C=C=C(N=O)C(O)(F)C(=O)F, barrier 27.2 ± 0.9 kcal/mol; ΔE -12.8 ± 0.8 kcal/mol
* C=C=C=NOC(O)(F)C(=O)F, barrier 37.8 ± 0.8 kcal/mol; ΔE -10.6 ± 0.8 kcal/mol
* C=C1N=C1OC(O)(F)C(=O)F, barrier 39.5 ± 0.8 kcal/mol; ΔE -32.8 ± 0.8 kcal/mol

---

Reactions of COC1=C=CCSC1Br
* COC1=CSCC=C1Br, barrier 40.2 ± 2.1 kcal/mol; ΔE -33.9 ± 0.6 kcal/mol
* C#C/C(=C\Br)OC.C=S, barrier 43.3 ± 0.6 kcal/mol; ΔE 30.7 ± 0.6 kcal/mol
* C=CC#COC.S=CBr, barrier 44.4 ± 0.6 kcal/mol; ΔE 32.2 ± 0.6 kcal/mol
* CC1=CCSC(Br)C1=O, barrier 47.2 ± 0.6 kcal/mol; ΔE -58.5 ± 0.6 kcal/mol
* C=C/C(Br)=C(/C=S)OC, barrier 48.8 ± 2.1 kcal/mol; ΔE -16.7 ± 0.6 kcal/mol